Calculated reactions, lowest barriers found (gas phase, electronic energies; reactants and products apart)

reaction, barrier, reaction energy (kcal/mol)
C#CB(O)O.P>>C=C(P)B(O)O  47.5 ± 2.0  -30.4 ± 0.4
C#CB(O)O.P>>OB(O)/C=C/P  52.5 ± 0.4  -29.6 ± 0.4
C#CB(O)O.P>>C#CB(O)P.O  53.5 ± 0.4  27.7 ± 0.4
C#CB(O)O.P>>C#CB(O)OP.[H][H]  74.4 ± 0.4  10.2 ± 0.4
C#CCC(C)=O.P>>C=C(P)CC(C)=O  49.3 ± 0.5  -37.7 ± 0.5
C#CCC(C)=O.P>>CC(=O)C/C=C/P  52.3 ± 0.5  -37.7 ± 0.5
C#COC.P>>C=C(P)OC  43.9 ± 0.4  -49.0 ± 0.3